Calculated reactions, lowest barriers found (electronic energies, gas phase; reactants and products apart; closed-shell steps only)

{
  "reactant": "C=C(S)C(=O)O.Clc1coc(Cl)n1",
  "reactions_kcal_mol": [
    {
      "product": "O=C(O)[C@]1(S)C[C@]2(Cl)N=C(Cl)[C@H]1O2",
      "barrier": 19,
      "reaction_energy": -17,
      "error": 1,
      "type": "[4+2] cycloaddition"
    },
    {
      "product": "C=C(S)C(=O)OC1(Cl)NC(Cl)=CO1",
      "barrier": 21,
      "reaction_energy": 4,
      "error": 1,
      "type": "addition"
    },
    {
      "product": "O=C(O)C(=S)CC1(Cl)COC(Cl)=N1",
      "barrier": 32,
      "reaction_energy": -15,
      "error": 1,
      "type": "addition"
    },
    {
      "product": "OC1=C(S)CN2C(Cl)=COC2(Cl)O1",
      "barrier": 34,
      "reaction_energy": 11,
      "error": 1,
      "type": "[4+2] cycloaddition"
    },
    {
      "product": "C=C(SC1(Cl)N=C(Cl)CO1)C(=O)O",
      "barrier": 36,
      "reaction_energy": -8,
      "error": 1,
      "type": "addition"
    },
    {
      "product": "C=C(S)C(=O)OC1(Cl)COC(Cl)=N1",
      "barrier": 39,
      "reaction_energy": -7,
      "error": 1,
      "type": "addition"
    },
    {
      "product": "C=C(S[C@H]1O[C@H](Cl)N=C1Cl)C(=O)O",
      "barrier": 39,
      "reaction_energy": -9,
      "error": 1,
      "type": "addition"
    },
    {
      "product": "C=C(S)[C@]1(O)O[C@H]2O[C@]1(Cl)N=C2Cl",
      "barrier": 42,
      "reaction_energy": 16,
      "error": 1,
      "type": "[4+2] cycloaddition"
    }
  ]
}

---

{
  "reactant": "COC1=CN=N[C@H](O)[C@]1(O)Br",
  "reactions_kcal_mol": [
    {
      "product": "CO[C@@H]1C=NN=C(O)[C@]1(O)Br",
      "barrier": 37,
      "reaction_energy": -9,
      "error": 1,
      "type": "[1,5] hydrogen shift"
    },
    {
      "product": "CO[C@@]1(O)C=NN=C[C@]1(O)Br",
      "barrier": 56,
      "reaction_energy": -2,
      "error": 1,
      "type": "[1,5] shift of a group"
    }
  ]
}

---

{
  "reactant": "CN[C@H]([SiH3])[C@@H](C)N",
  "reactions_kcal_mol": [
    {
      "product": "C/C=C\\NC.N[SiH3]",
      "barrier": 50,
      "reaction_energy": -2,
      "error": 1
    },
    {
      "product": "C[NH2+][C@H]([SiH2-])[C@@H](C)N",
      "barrier": 54,
      "reaction_energy": 35,
      "error": 1,
      "type": "[1,3] hydrogen shift"
    }
  ]
}

---

{
  "reactant": "C=C1C[C@H](C)N=C(C)[C@H]1C",
  "reactions_kcal_mol": [
    {
      "product": "C=C1C[C@H](C)NC(=C)[C@H]1C",
      "barrier": 67,
      "reaction_energy": 5,
      "error": 1,
      "type": "[1,3] hydrogen shift"
    },
    {
      "product": "CC1=N[C@]2(C)[C@@H](C)[C@]2(C)C1",
      "barrier": 71,
      "reaction_energy": 4,
      "error": 1
    },
    {
      "product": "C=C(C)/C(C)=C(C)\\N=C\\C",
      "barrier": 103,
      "reaction_energy": 19,
      "error": 1
    }
  ]
}

---

{
  "reactant": "COC(=O)/N=C(\\C)N=C=S",
  "reactions_kcal_mol": [
    {
      "product": "C=C(N=C=S)/N=C(\\O)OC",
      "barrier": 36,
      "reaction_energy": 21,
      "error": 1,
      "type": "[1,5] hydrogen shift"
    }
  ]
}

---

{
  "reactant": "C[C@H]1C[C@@H](F)[C@@]2(CS2)C1",
  "reactions_kcal_mol": [
    {
      "product": "C[C@@H]1C/C(=C/S)[C@H](F)C1",
      "barrier": 54,
      "reaction_energy": 1,
      "error": 2
    },
    {
      "product": "C[C@@H]1C/C(=C\\S)[C@H](F)C1",
      "barrier": 54,
      "reaction_energy": 1,
      "error": 2
    },
    {
      "product": "C[C@H]1C=C[C@@]2(CS2)C1.F",
      "barrier": 54,
      "reaction_energy": 12,
      "error": 1,
      "type": "loss of hydrogen fluoride"
    },
    {
      "product": "C[C@@H]1C=C(CS)[C@H](F)C1",
      "barrier": 59,
      "reaction_energy": 0,
      "error": 1
    },
    {
      "product": "C[C@@H]1CCC(=S)[C@H](F)C1",
      "barrier": 63,
      "reaction_energy": -5,
      "error": 2
    },
    {
      "product": "CC1CC(F)=C(CS)C1",
      "barrier": 64,
      "reaction_energy": 1,
      "error": 1
    },
    {
      "product": "C[C@@H]1C[C@@]2(CS)[C@@H]1[C@H]2F",
      "barrier": 77,
      "reaction_energy": 32,
      "error": 1
    }
  ]
}